Easiest reactions found, calculated (gas phase, electronic energies; products apart; closed-shell steps only)

Reactions of CC(=O)OCC(=O)SCBr
* C=C1OCC(O)(SCBr)O1, barrier 266 ± 3 kJ/mol   energy change 129 ± 3 kJ/mol
* CC(=O)O/C=C(/O)SCBr, barrier 302 ± 3 kJ/mol   energy change 87 ± 3 kJ/mol  ([1,3] hydrogen shift)
* CC(=O)OC=C=O.SCBr, barrier 316 ± 3 kJ/mol   energy change 177 ± 3 kJ/mol
* C=C=O.O=C(CO)SCBr, barrier 317 ± 3 kJ/mol   energy change 162 ± 3 kJ/mol  (loss of ketene)
* C=C(O)OCC(=O)SCBr, barrier 320 ± 3 kJ/mol   energy change 120 ± 3 kJ/mol  ([1,3] hydrogen shift)
* CC(=O)OCC=O.S=CBr, barrier 475 ± 3 kJ/mol   energy change 139 ± 3 kJ/mol

Reactions of CC(C)(C)CC(=O)SCCC(=O)O
* C=CC(=O)O.CC(C)(C)CC(O)=S, barrier 201 ± 4 kJ/mol   energy change 121 ± 4 kJ/mol
* CCSC(=O)CC(C)(C)C.O=C=O, barrier 325 ± 4 kJ/mol   energy change -19 ± 4 kJ/mol  (loss of carbon dioxide)

Reactions of CC(=O)SCO
* C=O.CC(O)=S, barrier 102 ± 2 kJ/mol   energy change 100 ± 2 kJ/mol  (loss of formaldehyde)
* C=S.CC(=O)O, barrier 216 ± 2 kJ/mol   energy change 59 ± 2 kJ/mol  (loss of acetic acid)
* CC(=S)OCO, barrier 219 ± 2 kJ/mol   energy change 30 ± 2 kJ/mol  ([1,3] shift of a group)
* C=C(O)SCO, barrier 292 ± 2 kJ/mol   energy change 84 ± 2 kJ/mol  ([1,3] hydrogen shift)

Reactions of N#CCSC(=O)CF
* N#CCS.O=C=CF, barrier 289 ± 2 kJ/mol   energy change 201 ± 2 kJ/mol
* N#CCSCC(=O)F, barrier 299 ± 2 kJ/mol   energy change -42 ± 2 kJ/mol
* N#CCS/C(O)=C\F, barrier 308 ± 2 kJ/mol   energy change 86 ± 2 kJ/mol  ([1,3] hydrogen shift)
* N=C1CS/C(=C/F)O1, barrier 314 ± 2 kJ/mol   energy change 66 ± 2 kJ/mol
* N=C1CS/C(=C\F)O1, barrier 314 ± 3 kJ/mol   energy change 65 ± 2 kJ/mol
* N#CC=S.O=CCF, barrier 504 ± 2 kJ/mol   energy change 159 ± 2 kJ/mol